Hydrogen transfer between molecules, calculated barrier and reaction energy (gas phase, electronic energies; relative to separate molecules; products in contact; from a machine-learned potential)

barrier, reaction energy in kcal/mol
C=C=C1OCS1.NNSC(=O)S>>C=CC1=[S+]CO1.NNSC(=O)[S-]  12 ± 1  -13 ± 1
COC(F)N=N.SC[SiH2]Cl>>COC(F)N=[NH2+].[S-]C[SiH2]Cl  22 ± 1  12 ± 1
CS[C@@H]1C[C@H]1S.O=[S+]/C=C1C=C/1[O-]>>CS[C@@H]1C[C@H]1[S-].O=[S+]CC1=CC1=O  30 ± 2  21 ± 2
C=C1CCCS1.NC(=S)C(=O)S>>CC1=[S+]CCC1.N=C([S-])C(=O)S  32 ± 1  24 ± 1
CS[C@@H]1C[C@H]1S.O=[S+]/C=C1C=C/1[O-]>>CSC1CC1=[SH+].O=C1C=C1CS[O-]  45 ± 2  37 ± 2